Lowest calculated barriers found (gas phase, electronic energies; machine-learned potential, ±3 kJ/mol)

reaction, reaction energy, barrier (kJ/mol)
CC1=C([NH2+][BH-](CF)CS)OC1 >> C=C(C)C(=O)[NH2+][BH-](CF)CS  -150  113
CC1=C([NH2+][BH-](CF)CS)OC1 >> CC1[CH-][O+]=C1[NH2+][BH-](CF)CS  +191  271
CC1=C([NH2+][BH-](CF)CS)OC1 >> C/C(CO)=C1\[NH2+][BH-](CF)C1S  -68  398